Lowest calculated barriers found (electronic energies, gas phase; closed-shell steps only; machine-learned potential, ±0.7 kcal/mol)

CO/C(=C(\C)N)C(C)(O)C#N

| product | barrier (kcal/mol) | reaction energy (kcal/mol) |
|---|---|---|
| CO[C@@]1([C@H](C)N)O[C@@]1(C)C#N | 68.2 | 8.8 |

BC1C(=O)C([SiH3])=C1C

| product | barrier (kcal/mol) | reaction energy (kcal/mol) |
|---|---|---|
| B/C=C(/C)C([SiH3])=C=O | 6.5 | -9.3 |